Calculated start, saddle point and product (electronic energies, gas phase; machine-learned potential, ±0.03 eV)

C[C@H](CN)C(=O)N(N)[C@H](N)Cl → CC(CN)/C(O)=N\N.N=CCl

Reactant (Å):
C -0.03 -1.06 -1.87
C 0.84 -0.29 -0.89
C 1.59 -1.21 0.08
N 2.67 -1.88 -0.64
C 0.13 0.85 -0.19
O 0.55 1.99 -0.26
N -1.06 0.58 0.49
N -1.24 -0.73 0.96
C -1.71 1.61 1.27
N -1.88 2.89 0.68
Cl -0.80 1.78 2.85
H 0.59 -1.78 -2.40
H -0.82 -1.60 -1.35
H -0.48 -0.39 -2.60
H 1.61 0.25 -1.46
H 0.91 -1.97 0.46
H 1.95 -0.63 0.94
H 3.08 -2.61 -0.07
H 3.41 -1.23 -0.86
H -2.21 -0.98 0.85
H -1.02 -0.74 1.96
H -2.68 1.21 1.56
H -2.63 2.86 0.01
H -1.02 3.19 0.24

Transition state (Å), 1.59 eV above it:
C 0.05 -1.21 -1.90
C 0.80 -0.31 -0.92
C 1.60 -1.12 0.12
N 2.75 -1.72 -0.55
C -0.09 0.71 -0.27
O 0.22 1.95 -0.56
N -1.09 0.48 0.52
N -1.32 -0.86 0.92
C -1.90 1.92 1.42
N -1.70 3.04 0.80
Cl -1.00 1.69 2.95
H 0.77 -1.89 -2.37
H -0.70 -1.80 -1.38
H -0.43 -0.62 -2.68
H 1.52 0.29 -1.48
H 0.97 -1.91 0.51
H 1.87 -0.46 0.95
H 3.18 -2.41 0.06
H 3.45 -1.02 -0.74
H -2.31 -1.03 0.80
H -1.15 -0.88 1.93
H -2.87 1.44 1.52
H -2.48 3.24 0.18
H -0.42 2.58 -0.06

Product (Å), at 0.94 eV:
C 0.35 -1.25 -2.07
C 0.92 -0.45 -0.90
C 1.67 -1.35 0.08
N 2.94 -1.77 -0.53
C -0.14 0.39 -0.25
O 0.05 1.70 -0.49
N -1.16 0.06 0.45
N -1.25 -1.38 0.65
C -2.36 3.08 1.92
N -2.09 3.22 0.70
Cl -1.16 2.54 3.03
H 1.15 -1.82 -2.54
H -0.42 -1.94 -1.72
H -0.09 -0.59 -2.82
H 1.64 0.26 -1.30
H 1.08 -2.24 0.29
H 1.81 -0.81 1.03
H 3.37 -2.50 0.03
H 3.59 -1.00 -0.56
H -2.25 -1.56 0.60
H -1.02 -1.53 1.63
H -3.31 3.27 2.40
H -2.90 3.54 0.19
H -0.68 2.21 -0.07

Bond lengths, start to saddle to product (Å; atoms in order): N7–C9 1.45, 1.88, 3.58; N10–H24 1.01, 1.61, 1.90; O6–H24 2.04, 1.02, 0.98